Partners for FC1C=CCC1: lowest computed barriers found (gas phase, electronic energies; reactants and products apart; closed-shell steps only; from a machine-learned potential, ±0.6 kcal/mol)

| partner | products | barrier (kcal/mol) | reaction energy (kcal/mol) |
|---|---|---|---|
| nitrone | CN1C[C@H]2CC[C@H](F)[C@H]2O1 | 10.7 | -33.4 |
| borane | BF.C1=CCC=C1.[H][H] | 11.7 | -20.8 |
| pyridine | F[C@H]1CC[C@@H]2[C@@H]3C=C[C@@H](N=C3)[C@@H]21 | 29.1 | -5.3 |
| formic acid | O=CO[C@H]1CC[C@H](F)C1 | 30.8 | -16.4 |
| methanethiol | CS[C@H]1CC[C@H](F)C1 | 42.7 | -22.8 |
| hydrogen fluoride | F[C@H]1CC[C@H](F)C1 | 42.9 | -14.6 |
| methyl vinyl ether | COCCC1C=C(F)CC1 | 43.1 | -19.1 |
| methylamine | CN[C@H]1CC[C@H](F)C1 | 44.7 | -18.6 |
| phosphine | F[C@H]1CC[C@H](P)C1 | 44.7 | -23.2 |
| hydroxylamine | ON[C@H]1CC[C@H](F)C1 | 47.0 | -20.6 |